Calculated relative energies of isomers, kcal/mol (electronic energies, gas phase; best shapes found; machine-learned potential, ±0.6 kcal/mol)

CC(=O)CC(C)CCl < C=CCC(C)(O)CCl < C[C@@]1(O)C[C@H](CCl)C1
0, 14, 16

CSC1(C)C=CCN1 < CS/C(C)=C/C=C/N < C=C(/C=C\CN)SC
0, 5, 15

C=C(/C=C/C(C)(C)C)C(C)=O < CC(=O)C1=CC(C(C)(C)C)C1 < C=C(O)C(=C)/C=C/C(C)(C)C
0, 7, 11

C=C(Cl)/C=C/C(C)C < C/C(Cl)=C/[C@H]1C[C@H]1C < CC(C)C1C=C(Cl)C1 ≈ C/C(Cl)=C\[C@H]1C[C@H]1C
0, 7, 9, 9